Ring opening, calculated (electronic energies, gas phase; closed-shell steps only)

(reaction energy, barrier; kcal/mol)
C=NC1=C(N)OC1CO>>C=N/C(=C/CO)C(N)=O  -34.6 ± 0.6  21.2 ± 0.6
S=NC1COC1>>C=[O+]C/C=N/[S-]  +23.1 ± 2.1  35.1 ± 2.0
COC1=C2N[C@H]2[C@]1(N)ON>>COC1=[C-][NH+]=CC1(N)ON  -27.5 ± 0.7  4.7 ± 0.7
N#CC1=CC(P)C1>>C=C(C#N)/C=C\P  -6.5 ± 0.5  35.6 ± 0.5
CC12CN3C[S+]1[BH-]32>>C=[N+]1CC2(C)S[BH-]12  -11.8 ± 0.5  7.9 ± 0.5
C=C=COC1(OC)C=NC1>>C=C=CO/C(=C/N=C)OC  -5.5 ± 0.7  37.8 ± 0.7
S=C=C1C=CC1>>C=CC=C=C=S  -3.9 ± 0.4  33.1 ± 0.6
CC12CSCC(=NN1)C2>>C=C1CC(C)(C[S-])[NH+]=N1  +24.8 ± 2.1  33.8 ± 2.1
CC1=C(N)C([SiH3])C1>>C=C(C)/C(N)=C\[SiH3]  -8.1 ± 0.5  32.1 ± 0.5
NSC1=C(O)COC1>>C=C(O)/C(C[O-])=[S+]/N  +60.4 ± 0.6  65.0 ± 0.6
NC1=NC(O)=NCC1>>C=N/C(O)=N\C(=C)N  +35.6 ± 0.6  47.2 ± 0.6
CCC1(NN)CN1>>[CH2-]/[NH+]=C(\CC)NN  +23.2 ± 0.5  46.2 ± 0.5